Ring closure (ring of 4), calculated (gas phase, no zero-point energy; closed-shell steps only; from a machine-learned potential)

barrier in kcal/mol
CNCC(=C=O)N=S>>CNCC1=NSC1=O  3.2 ± 2.1
C=CC1=C=C(C)SCC1>>CC1=C2CC=C2CCS1  21.3 ± 0.7
O=NC1=C2CN2CC1>>C1CN2CC23ON=C13  20.9 ± 0.7
C=COC(=C)C(=C)N=C>>C=COC(=C)C1=NCC1  39.1 ± 0.6
C=C1C=CSC=C1C>>CC1=C2C=CSC1C2  83.7 ± 0.6
C=CC(=N)C(C)F>>CC(F)C1=CCN1  49.9 ± 0.5